Isomers by computed energy, kcal/mol (gas phase, no zero-point energy; best shapes found; ±0.6 kcal/mol)

N[C@@H]1C[C@@H](N)[C@@H](Br)C1  0.0
C[C@@H](N)[C@@H](Br)CC=N  9.2
C[C@@H](N)[C@@H](Br)/C=C/N  9.3

BC(N)=C(Cl)Cl  0.0
NC1BC1(Cl)Cl  24.9
B=C(N)C(Cl)Cl  28.3

CC1(C)OC2CCCN1C2  0.0
CC(C)(O)N1C=CCCC1  1.6
C=CC/C=C\NC(C)(C)O  16.4

C=C1CC[Si](C)(Cl)C1  0.0
C/C=C1/CC[Si]1(C)Cl  17.5
C#CCC[Si](C)(C)Cl  26.1
C=C1CC1[Si](C)(C)Cl  28.3
C[Si](C)(Cl)C=C1CC1  28.8

N=C(F)C1CC1  0.0
C=C/C=C(\N)F  1.3
N[C@]1(F)[C@@H]2C[C@@H]21  26.7

CPCC(F)/C(O)=N\O  0.0
CP1CC(F)C(O)[NH+]1[O-]  2.7
CPC[C@@H](F)[C@H](O)N=O  18.4